Easiest reactions found, calculated (gas phase, electronic energies; products apart; closed-shell steps only; from a machine-learned potential)

Reactions of N#CC#CC#CCN

| product | reaction energy (kcal/mol) | barrier (kcal/mol) |
|---|---|---|
| N#CC#CC1=[C-]C[NH2+]1 | 57.6 ± 0.6 | 61.7 ± 0.6 |
| C#CC#CC#N.C=N | 26.6 ± 0.6 | 70.5 ± 0.6 |
| N#CC=C=C=C1CN1 | 18.3 ± 0.6 | 88.4 ± 0.6 |
| N#CC#C/C=C1\CN1 | 7.6 ± 0.6 | 93.2 ± 0.6 |

Reactions of CC(C)N1CNOC1=S

| product | reaction energy (kcal/mol) | barrier (kcal/mol) |
|---|---|---|
| C=CC.SC1=NCNO1 | 33.2 ± 0.6 | 55.9 ± 0.6 |
| C=N.CC(C)/N=C1/OS1 | 37.1 ± 0.6 | 59.4 ± 0.6 |
| CC(C)[NH+]1C[N-]OC1=S | 52.0 ± 0.6 | 63.6 ± 0.6 |
| CC(C)[N+]1=C(S)O[N-]C1 | 48.0 ± 0.6 | 91.5 ± 0.7 |
| CC(C)N(C=S)CN=O | 24.9 ± 0.7 | 93.4 ± 2.1 |